Isomers, calculated energies in kJ/mol (electronic energies, gas phase; best shapes found)

CNC(=N)C(=O)S < CNOC(S)=C=N < CNOC([S-])=C=[NH2+] < C[N-]OC(S)C#[NH+]
0, 343 ± 2, 356 ± 2, 499 ± 9

C/N=C1\CC(=N)CS1 < C1N=C2CC(CS2)N1 ≈ C=NC(=C)SCC=N < C=CNCC(=S)N=C < C1NC2CN=C1SC2
0, 101 ± 2, 101 ± 2, 103 ± 2, 212 ± 2

C=C(O)C(=S)C=O < C/C([O-])=C1\C2O[S+]12 < C/C([O-])=C1/C2O[S+]12 < C=C(O)[C-]1C2O[S+]12 < OC1=C2SOC2C1
0, 72 ± 2, 77 ± 2, 126 ± 2, 279 ± 2

CC1(/C=N/S)CCNS1 < CC1(/C=N\S)CCNS1 < CC1(CN=S)CCNS1
0, 21 ± 9, 84 ± 9